Calculated reactions, lowest barriers found (electronic energies, gas phase; reactants and products apart; from a machine-learned potential)

CCC=C(F)F.N[C@@H]1C[C@@H]1S

| product | reaction energy (kJ/mol) | barrier (kJ/mol) | kind |
|---|---|---|---|
| CCCC(F)(F)S[C@H]1C[C@H]1N | -125 ± 3 | 211 ± 3 | addition |


CCC(=C=O)CP

| product | reaction energy (kJ/mol) | barrier (kJ/mol) | kind |
|---|---|---|---|
| C=C(CC)C(=O)P | -23 ± 2 | 160 ± 2 | [1,3] shift of a group |
| CCC1(C=O)CP1 | -43 ± 2 | 163 ± 9 |  |
| CCC1CPC1=O | -46 ± 2 | 208 ± 2 |  |
| C=P.CCC#CO | 225 ± 2 | 260 ± 2 |  |
| C=C.OC#CCP | 233 ± 2 | 297 ± 2 | loss of ethylene |


C/N=C\P.CC(N)NCP

| product | reaction energy (kJ/mol) | barrier (kJ/mol) | kind |
|---|---|---|---|
| C/N=C\NC(C)NCP.P | -2 ± 3 | 206 ± 3 |  |


CC1=N[C@@H](F)[C@]1(F)Cl

| product | reaction energy (kJ/mol) | barrier (kJ/mol) | kind |
|---|---|---|---|
| CC(/N=C/F)=C(/F)Cl | -9 ± 2 | 155 ± 2 | ring opening |
| C[C@]1(F)N=C[C@]1(F)Cl | 9 ± 2 | 264 ± 2 | [1,3] shift of a group |
| CC1=N[C@]1(F)[C@@H](F)Cl | 44 ± 2 | 276 ± 2 |  |
| C=C1N=CC1(F)Cl.F | 96 ± 2 | 306 ± 3 | loss of hydrogen fluoride |
| C=C1N[C@@H](F)[C@]1(F)Cl | 19 ± 2 | 332 ± 2 | [1,3] hydrogen shift |
| CC1=NC(Cl)C1(F)F | -15 ± 2 | 353 ± 3 |  |